[R]C=C=O with ethanol (addition): calculated barriers for 15 substituents R (electronic energies, gas phase; relative to separate molecules; lowest routes found; ±0.5 kcal/mol)

R = carboxymethyl: CCO.O=C=CCC(=O)O → CCOC(=O)CCC(=O)O

| R | barrier relative to R = H (kcal/mol) | reaction energy (kcal/mol) |
|---|---|---|
| trifluoromethoxy | -12.2 | -53.1 |
| fluoro | -8.2 | -53.5 |
| methylsulfonyl | -2.2 | -40.4 |
| carboxymethyl | -0.9 | -44.0 |
| aminomethyl | -0.9 | -43.2 |
| vinyl | -0.5 | -37.6 |
| 4-fluorophenyl | -0.5 | -39.2 |
| allyl | -0.3 | -42.5 |
| benzyl | 0.0 | -43.0 |
| H | 0.0 | -41.3 |
| mercapto | 0.5 | -40.1 |
| fluoromethyl | 0.7 | -41.4 |
| propynyl | 1.4 | -38.4 |
| chloromethyl | 2.2 | -42.7 |
| trimethylsilyl | 5.1 | -34.5 |
(R = H: 35.5 kcal/mol)